Isomers by computed energy, kcal/mol (gas phase, no zero-point energy; best shapes found; ±0.6 kcal/mol)

N=C1CCCC1(S)CO < OCC1CCC/C1=N\S < OCC1CCC/C1=[NH+]/[S-] < OCC1=C(NS)CCC1
0.0, 8.9, 15.0, 19.2

F/C=C1/CCCS1 < FCC1C=CCS1 < FCC1=CCCS1 < F/C=C1\CCCS1 < C=C/C=C(/S)CF < C=CCC(=S)CF < C=CC/C(S)=C\F
0.0, 0.1, 0.2, 0.8, 16.6, 18.4, 19.6

S=C1CCP2CC1SC=N2 < SC1=CCP2CC1SC=N2 < S=CNP1C=CC(=S)CC1 < SC1=C2CP(CC1)N=CS2 < C=NP1CCC(=S)C(=S)C1 < [S-]C1=CCP2CC1SC=[NH+]2 < C=CC(=S)C1CP=NCS1 < C=CC(=S)CC/P=N\C=S < S=C[N+]#P1CC=C([S-])CC1
0.0, 1.4, 4.8, 9.8, 21.6, 28.5, 32.2, 40.5, 43.5

CC(=O)N1CSCC1=S < CC(=O)N1CSC=C1S < C=C(O)N1CSCC1=S
0.0, 11.7, 20.4

C[C@H]1CO[C@@H](N)P1C < CPC1NCCCO1 < CP[C@H]1N[C@@H](C)CO1 < C=CCOC(N)PC
0.0, 10.5, 10.8, 26.4

CCC1=C[C@H](F)[C@@H](O)S1 < CCC(=S)CC(F)C=O < CC/C(S)=C/C(F)C=O < CC/C(S)=C/C(F)=C\O < C/C=C(/S)[C@H]1[C@@H](O)[C@@H]1F
0.0, 10.5, 13.1, 20.1, 33.0